Reactions found by calculation (electronic energies, gas phase; relative to the pair in contact; products in contact; closed-shell steps only)

C1CC(C[NH+:2]=[CH2:1])C1.[NH3:3]>>C1CC(C[N:2]([CH3:1])[NH3+:3])C1
broken N2–H4; formed C1–H4, N2–N3
activation energy 3.78 ± 0.03 eV; ΔE 1.28 ± 0.03 eV

ClC#[C-:1].[OH2:2]>>Cl/[C-]=[CH:1]\[OH:2]
broken H3–O2; formed C1–H3, C1–O2
activation energy 1.39 ± 0.01 eV; ΔE -0.43 ± 0.01 eV

[C-]#[C:1][Cl:2].[OH2:3]>>[C-]#[C:1][OH:3].[ClH:2]
broken C1–Cl2, O3–H4; formed C1–O3, Cl2–H4
activation energy 3.14 ± 0.09 eV; ΔE 0.91 ± 0.01 eV

[O-][C:2]#[C:1]C[CH2:3][CH3:4].[OH2:5]>>[O-]/[C:2](=[CH:1]/C[CH2:3][OH:5])[CH3:4]
broken C3–C4, H6–O5; formed C1–H6, C2–C4, C3–O5
activation energy 3.65 ± 0.02 eV; ΔE -0.28 ± 0.01 eV

CSC[C:1](=O)[Cl:2].[O-][N+]([O-])=[CH2:3]>>CSC[C:1](=O)[CH2:3][N+](=O)[O-].[Cl-:2]
broken C1–Cl2; formed C1–C3
activation energy 0.17 ± 0.03 eV; ΔE -1.40 ± 0.03 eV

C=[N+]([O-])[O-:2].CS[CH2:1]C(=O)Cl>>C=[N+]([O-])[OH:2].CS/[CH:1]=C(\[O-])Cl
broken C1–H3; formed H3–O2
activation energy 0.25 ± 0.03 eV; ΔE 0.12 ± 0.03 eV

C[S:4][CH2:1][C:2](=O)[Cl:3].[O-][N+]([O-])=[CH2:5]>>C[S:4][C:2](=O)[CH2:1][CH2:5][N+](=O)[O-].[Cl-:3]
broken C1–S4, C2–Cl3; formed C1–C5, C2–S4
activation energy 1.11 ± 0.03 eV; ΔE -1.82 ± 0.03 eV

C=[N+]([O-])[O-:5].C[S:4][CH2:1][C:2](=O)[Cl:3]>>C=[N+]([O-])[O:5][CH2:1][C:2](=O)[S:4]C.[Cl-:3]
broken C1–S4, C2–Cl3; formed C1–O5, C2–S4
activation energy 1.26 ± 0.03 eV; ΔE -0.36 ± 0.03 eV

C=[N+:2]([O-])[O-:3].C[S:1]CC(=O)Cl>>C=[N:2][O-].C[S:1](CC(=O)Cl)=[O:3]
broken N2–O3; formed S1–O3
activation energy 2.68 ± 0.03 eV; ΔE -0.08 ± 0.03 eV

CSCCOS([O-])(=[CH2:1])=[O:2].[OH2:3]>>CSCCOS([O-])(#[CH:1])[OH:2].[OH2:3]
broken C1–H4, O3–H5; formed O2–H5, H4–O3
activation energy 2.34 ± 0.03 eV; ΔE 2.28 ± 0.03 eV

C=S([O-])(OC[CH2:1][S:3]C)=[O:2].[OH2:4]>>C=S(=O)(OC[CH2:1][OH:4])[OH:2].C[S-:3]
broken C1–S3, O4–H5; formed C1–O4, O2–H5
activation energy 2.53 ± 0.03 eV; ΔE 1.95 ± 0.03 eV

C=S(=O)([O-])O[CH2:2][CH2:1][S:3]C.O>>C=S(=O)([O-])O[CH:2]=[CH2:1].C[SH:3].O
broken C1–S3, C2–H4; formed S3–H4
activation energy 3.18 ± 0.03 eV; ΔE 0.59 ± 0.03 eV